Isomers by computed energy, kcal/mol (gas phase, no zero-point energy; best shapes found; ±0.5 kcal/mol)

isomer,energy
[O-]/C(=C\CO)[C@@H](O)[C@@H]1CO1,0.0
O=C(CCO)[C@@H]([O-])[C@@H]1CO1,2.4
O=C(CCO)O/C=C/C[O-],4.2
O=C(CCO)[C@H]1OC[C@@H]1[O-],10.2
O=C(CCO)[C@H]1O[C@@H]1C[O-],19.1
O=C(CCO)O[CH-]C1CO1,29.6
O=C(CCO)C(O)[C-]1CO1,36.9
O=C(CCO)[C@@H](O)[C@@H]1[CH-]O1,37.8

---

isomer,energy
C[C@@H]1S[C@]1(C)C(C)(C)Cl,0.0
C[C@@H]1SC[C@@H]1C(C)(C)Cl,1.1
C=C(C(C)S)C(C)(C)Cl,3.8
C/C(S)=C(/C)C(C)(C)Cl,4.8
C=C(Cl)C(C)(C)C(C)S,4.9
C=CC(C)(S)C(C)(C)Cl,5.4